Calculated relative energies of isomers, kcal/mol (gas phase, no zero-point energy; best shapes found; machine-learned potential, ±0.6 kcal/mol)

CC=C=C(C=O)[C@@H]1O[C@H]1C < C#C/C(=C/C(C)=O)COC < C#C/C(=C\OC)C(C)C=O < C#C/C(=C\OC)C(O)C=C < C#C/C(=C\OC)[C@@H]1O[C@H]1C
0.0, 2.9, 5.2, 16.4, 22.5

C/C(=C/CC#N)C(N)=O < C/C(=C/CC#N)C(=N)O < CC(/C=C/C#N)=C(\N)O < CC1(CCC#N)NC1=O
0.0, 12.1, 15.1, 31.7

CC(/C=C/N)B(O)O ≈ C=CC(C)(N)B(O)O < C/C(=C\CN)B(O)O < C[C@@H](B(O)O)[C@H]1CN1
0.0, 0.0, 1.2, 8.0

C=C(C)C(Cl)C(C)=O < C=C(C)/C(Cl)=C\CO < C=C(C)[C@@H](Cl)[C@H]1CO1
0.0, 15.5, 26.9